Isomers, calculated energies in kcal/mol (gas phase, no zero-point energy; best shapes found; from a machine-learned potential, ±0.7 kcal/mol)

O=C(F)[C@@H](F)[C@H]1COC=N1 < C/C(=N\C=O)C(F)C(=O)F < O=C/N=C\CC(F)C(=O)F < O/C(F)=C(/F)C1COC=N1 < [C-]#[N+][C@H](CO)[C@H](F)C(=O)F < [CH]/N=C(\CO)C(F)C(=O)F
0.0, 3.9, 7.3, 21.1, 24.7, 52.6